Calculated relative energies of isomers, kcal/mol (gas phase, electronic energies; best shapes found; machine-learned potential, ±0.5 kcal/mol)

CN[C@@H]1C[C@@H]1CC=O  0.0
C=N[C@@H]1C[C@@H]1CCO  5.9
CN1OCC[C@H]2C[C@H]21  32.6
C=C[C@H]1C[C@H]1N(C)O  39.8

C/C=C/C=S  0.0
C/C=C1\CS1  11.1
CC#CCS  18.0
SCC1=CC1  39.6